Calculated relative energies of isomers, kcal/mol (gas phase, electronic energies; best shapes found; machine-learned potential, ±0.7 kcal/mol)

CCS(=O)OC(=O)OCCCl < CS(=O)COC(=O)OCCCl < O=S1COC(O)(OCCCl)C1 < C[S+](O)[CH-]OC(=O)OCCCl ≈ [CH2-][S+](O)COC(=O)OCCCl < [CH2-][S+]1COC(O)(OCCCl)O1
0.0, 7.5, 16.1, 37.3, 37.3, 40.1

---

COC(=O)COC(=O)OCC(=O)O < O=C(O)COC(=O)COC(=O)CO < CO/C(O)=C\OC(=O)OCC(=O)O < COC1=COC(O)(OCC(=O)O)O1
0.0, 2.7, 31.1, 43.8

---

C=C1CCC(C)(NC)C1 < C=C(CC)C/C(C)=N/C < C=C(CC)C/C(C)=N\C < C=C(C)CCC(=C)NC
0.0, 6.7, 7.2, 10.4

---

FC1CCOC1=S < OC/C=C/C(F)=S < FC(=S)C1CCO1 < F/C(S)=C1/CCO1
0.0, 12.2, 26.2, 32.4

---

O=C(F)C(=O)O/N=C/C1CC1 < C=C/C=C\NOC(=O)C(=O)F < CCC=C=NOC(=O)C(=O)F < O=C=C(F)OC(N=O)C1CC1
0.0, 3.1, 9.2, 69.4

---

NOC1C=C(C(=O)F)CS1 < NO[C@H]1[C@@H]2SC[C@]12C(=O)F < O[C@@]1(F)NO[C@H]2[C@@H]3SC[C@]231 < NOC1[C]SC/C1=C(/O)F
0.0, 30.6, 34.8, 63.7

---

CC(=O)/C(Cl)=C\C=C=C=O < CC(Cl)C(=O)C=C=C=C=O < CC1OC(=O)C#CC=C1Cl < C=CC(O)(Cl)C=C=C=C=O < CC1O/C1=C/C#CC(=O)Cl < C[C@H]1O[C@]1(Cl)C=C=C=C=O
0.0, 2.2, 14.7, 20.7, 21.4, 29.3

---

CP(Cl)C(=O)NC=O < CP(Cl)C(=N)OC=O < CP(OC=O)C(=N)Cl
0.0, 17.4, 20.5

---

NC(=O)COC(=O)OCCl < O=C1COC(O)(OCCl)N1 < N=C(O)COC(=O)OCCl < N=C1COC(O)(OCCl)O1 < N/C(O)=C\OC(=O)OCCl < NC1=COC(O)(OCCl)O1
0.0, 10.3, 12.1, 23.8, 25.7, 37.5

---

C[C@H]1C[C@@H](F)[C@@](C)(Cl)O1 < C[C@H]1C[C@@](F)(Cl)[C@@H](C)O1 < C/C=C/[C@@](F)(Cl)[C@@H](C)O < C=CC[C@@](F)(Cl)[C@@H](C)O < C=C[C@](F)(Cl)C[C@H](C)O
0.0, 2.9, 12.7, 13.8, 17.2